Calculated reactions, lowest barriers found (gas phase, electronic energies; relative to separate molecules; products apart, ions in contact; ±3 kJ/mol)

**CNCC(C)N=C=NC=S**
- CNCC1(C)N=C1/N=C\S: reaction energy +91 kJ/mol; barrier 188 kJ/mol
- C/C=N/C=N/C=S.C=NC: reaction energy +115 kJ/mol; barrier 242 kJ/mol
- CNC/C(C)=N\C=N\C=S: reaction energy -2 kJ/mol; barrier 256 kJ/mol
- C/C=N\C=N/C=S.C=NC: reaction energy +104 kJ/mol; barrier 265 kJ/mol
- C=S.CNC/C(C)=N\C#N: reaction energy +75 kJ/mol; barrier 322 kJ/mol

**C=C1CCNN1.O=C1CC12BO2**
- O[C@]1(CC2=NNCC2)C[C@]12BO2: reaction energy -192 kJ/mol; barrier 30 kJ/mol

**[N-]=[N+]=N[SiH2-](Cl)c1ccc(Cl)cc1**
- N#N.N=[SiH-](Cl)c1ccc(Cl)cc1: reaction energy -203 kJ/mol; barrier 196 kJ/mol
- ClC1=C[C@H]2N=NN3[SiH2-](Cl)[C@]23C=C1: reaction energy +172 kJ/mol; barrier 198 kJ/mol
- C#C/C=C\C#C.[Cl-].[N-]=[N+]=N[SiH2]Cl: reaction energy +349 kJ/mol; barrier 495 kJ/mol